Isomers, calculated energies in eV (gas phase, no zero-point energy; best shapes found; ±0.02 eV)

CSCCP(=O)(O)O  0.00
OP1(O)(O)CCSC1  1.37
CSCCP(=O)([O-])[OH2+]  1.48
CSCC=P(O)(O)O  1.74